[R]CC(=O)C=[N+]=[N-] ([1,4] shift of a group): calculated barriers against R (electronic energies, gas phase; closed-shell steps only; lowest routes found; ±0.6 kcal/mol)

R = trimethylsilyl: C[Si](C)(C)CC(=O)C=[N+]=[N-] → C[Si](C)(C)C/N=N\C=C=O

barrier, reaction energy (kcal/mol)
- vinyl  65.9  +27.2
- 2-furyl  66.7  +28.7
- 2-thienyl  66.9  +28.7
- ethynyl  67.2  +29.3
- acetyl  67.6  +28.6
- methylsulfonyl  68.9  +30.3
- trimethylsilyl  69.3  +31.4
- methylthio  70.1  +28.2
- chloromethyl  70.2  +28.3
- propargyl  70.4  +26.8
- difluoromethyl  70.8  +29.5
- methoxymethyl  71.8  +27.6
- 4-fluorophenyl  72.0  +28.2
- propynyl  72.6  +29.0
- allyl  72.6  +27.2
- chloro  74.6  +27.7